Easiest reactions found, calculated (electronic energies, gas phase; reactants and products apart; closed-shell steps only; machine-learned potential)

Reactions of C#CC([SiH3])(/C=C\C)N/C=C/S

| product | reaction energy (eV) | barrier (eV) |
|---|---|---|
| C#CC([SiH3])(/C=C\C)NCC=S | 0.10 ± 0.03 | 2.57 ± 0.03 |
| C#CC([SiH3])(/C=C\C)/N=C/CS | -0.25 ± 0.03 | 2.62 ± 0.03 |

---

Reactions of C=CC(C)(C)C(Br)/C=C/O

| product | reaction energy (eV) | barrier (eV) |
|---|---|---|
| C=CC(C)(C)/C=C/C(O)Br | 0.07 ± 0.03 | 1.34 ± 0.03 |
| CC(C)=CCC(O)/C=C/Br | 0.12 ± 0.03 | 1.81 ± 0.03 |
| C=CC(C)(C)C(Br)CC=O | -0.24 ± 0.03 | 2.72 ± 0.03 |
| C=CC(=C)C.OC/C=C\Br | 1.19 ± 0.03 | 2.80 ± 0.03 |
| CC=C(C)C.OC=C=CBr | 1.70 ± 0.03 | 2.94 ± 0.03 |

---

Reactions of C=C(N(S)SC)C(C)(S)CC

| product | reaction energy (eV) | barrier (eV) |
|---|---|---|
| C=S.CCC(C)(S)/C(C)=N/S | 0.15 ± 0.03 | 1.55 ± 0.03 |
| CCC(C)(S)/C(CSC)=N/S | -0.88 ± 0.03 | 1.81 ± 0.09 |
| CC/C(C)=C(/CS)N(S)SC | -0.09 ± 0.03 | 2.45 ± 0.09 |
| C=C(C(C)=S)N(S)SC.CC | 0.70 ± 0.03 | 3.35 ± 0.03 |

---

Reactions of C=N/C=C(/C)N.C[C@]12N[C@H]1O2

| product | reaction energy (eV) | barrier (eV) |
|---|---|---|
| C[C@@H](N)/C=N/C[C@@]12N[C@]1(C)O2 | -0.45 ± 0.03 | 2.96 ± 0.04 |

---

Reactions of C=C1SOC1C.OC/C=C/NO

| product | reaction energy (eV) | barrier (eV) |
|---|---|---|
| C[C@H]1OS[C@H]1C[C@@H](/C=N\O)CO | -1.57 ± 0.04 | 1.49 ± 0.04 |
| C[C@H]1OS[C@@H]1C[C@@H](/C=N\O)CO | -1.64 ± 0.04 | 1.50 ± 0.04 |

---

Reactions of C=C(C)NCC=O

| product | reaction energy (eV) | barrier (eV) |
|---|---|---|
| CC(C)=[NH+]/C=C\[O-] | 0.31 ± 0.02 | 1.72 ± 0.02 |
| CC1=NCC(O)C1 | -0.57 ± 0.02 | 2.44 ± 0.02 |
| C=C(C)N1CC1O | 0.88 ± 0.02 | 2.77 ± 0.02 |
| C=C1COCCN1 | 0.17 ± 0.02 | 3.00 ± 0.02 |
| C=C(C)N/C=C/O | 0.43 ± 0.02 | 3.01 ± 0.02 |
| CC1=NCCOC1 | -0.10 ± 0.02 | 3.27 ± 0.02 |

---

Reactions of CCC(C)(C#N)CCO

| product | reaction energy (eV) | barrier (eV) |
|---|---|---|
| CCC1(C)CCOC1=N | -0.25 ± 0.03 | 2.69 ± 0.03 |
| C=CC(C)(C#N)CC.O | 0.50 ± 0.03 | 2.97 ± 0.03 |
| C=C.CC(=C=N)CCO | 2.32 ± 0.03 | 3.09 ± 0.03 |
| C=O.CCC(C)(C)C#N | 0.76 ± 0.03 | 4.07 ± 0.03 |
| C[C@H]1C(=N)[C@@]1(C)CCO | 1.66 ± 0.03 | 4.96 ± 0.03 |

---

Reactions of C[SiH2]/C(C)=C(\C)NS

| product | reaction energy (eV) | barrier (eV) |
|---|---|---|
| C=C([SiH2]C)C(C)=N.S | 0.12 ± 0.02 | 2.02 ± 0.09 |